Easiest reactions found, calculated (gas phase, electronic energies; products apart; machine-learned potential)

product, reaction energy, barrier (kJ/mol)

# FC(F)(F)c1ccc(NC(=S)NC2CC2)cc1
FC(F)(F)c1ccc([NH2+]/C([S-])=N/C2CC2)cc1	124 ± 5	198 ± 5
CC/C=N/C(=S)Nc1ccc(C(F)(F)F)cc1	-39 ± 5	313 ± 5

* * *

# C=C(CCC)OC#CO
CCCC1=[O+][C-]=C(O)C1	18 ± 2	144 ± 2
C#CCCC.O=C=CO	16 ± 2	182 ± 2

* * *

# NC(=S)NCc1ccccc1
N/C(S)=N\Cc1ccccc1	67 ± 3	167 ± 3
N=C([S-])[NH2+]Cc1ccccc1	108 ± 3	199 ± 3
[NH3+]/C([S-])=N/Cc1ccccc1	120 ± 3	199 ± 3
C=C1C=CC=CC1SC(=N)N	164 ± 3	239 ± 3
NC(=S)N1CC12C=CC=CC2	192 ± 3	327 ± 9
NC1=NC[C@H]2C=CC=C[C@@H]2S1	120 ± 3	344 ± 3
N=C1NC[C@H]2C=CC=C[C@@H]2S1	135 ± 3	353 ± 3

* * *

# CC(C)(C)NC(=S)NC=O
CC(C)(C)N/C(S)=N\C=O	68 ± 3	143 ± 3
CC(C)(C)N=C=S.N=CO	116 ± 3	162 ± 3
CC(C)(C)/N=C(/S)NC=O	113 ± 3	218 ± 3
CC(C)(C)N=C=S.NC=O	71 ± 3	262 ± 3
C.CC(C)=NC(=S)NC=O	108 ± 3	428 ± 3

* * *

# CONC(=S)NF
CO/N=C1/NS1.F	-23 ± 2	96 ± 2
CON/C(S)=N\F	7 ± 2	134 ± 2
CO/N=C(/S)NF	41 ± 2	157 ± 2
C=O.N=C(S)NF	-59 ± 2	163 ± 2
CONC(=N)SF	-126 ± 2	205 ± 9

* * *

# FC#C/N=C1/C=CS1
FC#CN=C=CC=S	32 ± 2	72 ± 3